Computed activation energies (gas phase, electronic energies; relative to separate molecules; from a machine-learned potential)

From CC1(C)C=CC1

| product | barrier (kcal/mol) |
|---|---|
| C=CC=C(C)C | 37.6 ± 0.3 |
| C#C.C=C(C)C | 73.5 ± 2.0 |
| C.CC1=CC=C1 | 95.0 ± 2.0 |

From C=C=C(CC(C)N)NC=O

| product | barrier (kcal/mol) |
|---|---|
| C=C1[NH2+]C(C)C[C-]1NC=O | 31.4 ± 0.7 |
| CC1=C(CC(C)N)N1C=O | 71.5 ± 0.8 |
| C=C=C=CC(C)N.N=CO | 72.8 ± 0.7 |

From C=C(C)[C@@](N)([SiH3])[C@@H](C)Br

| product | barrier (kcal/mol) |
|---|---|
| C[C@@H](Br)[C@]1(N)[SiH2]C1(C)C | 54.1 ± 0.6 |
| C=CBr.CC(C)=C(N)[SiH3] | 60.1 ± 0.7 |
| C[C@@H](Br)[C@@]1([SiH3])NC1(C)C | 79.2 ± 0.6 |
| C[C@@H]1CC[C@@H](Br)[C@]1(N)[SiH3] | 105.4 ± 0.7 |

From ClN1CC=CO1.N=C=C(Cl)CO

| product | barrier (kcal/mol) |
|---|---|
| N#C[C@@](Cl)(CO)[C@@H]1CON(Cl)C1 | 23.4 ± 0.8 |
| N=C(/C(Cl)=C/O)C1CON(Cl)C1 | 36.4 ± 0.8 |
| [Cl-].[NH+]#CC(Cl)CO.c1cnoc1 | 38.8 ± 0.9 |